[R]C1CS1 with borohydride: computed barriers against R (electronic energies, gas phase; relative to the pair in contact; products in contact; lowest routes found; ±2 kJ/mol)

R = cyanomethyl: N#CCC1CS1.[BH4-] → B.N#CCCC[S-]

| R | barrier relative to R = H (kJ/mol) | reaction energy (kJ/mol) |
|---|---|---|
| cyanomethyl | +23 | -2 |
| oxiranyl | +23 | 0 |
| H | 0 | -11 |
| propargyl | +10 | -11 |
| chloromethyl | +22 | -4 |
| difluoromethyl | +20 | -23 |
| trimethylsilyl | +5 | -1 |
| formyl | -2 | +2 |
| methoxycarbonyl | +2 | -4 |
(R = H: 56 kJ/mol)